Isomers, calculated energies in kcal/mol (electronic energies, gas phase; best shapes found)

| isomer | energy |
|---|---|
| COCCC(C)/C=[O+]/C | 0.0 |
| C=C(C)C[O+](C)COC | 10.7 ± 0.4 |
| C=C(CC[OH+]C)COC | 12.2 ± 0.4 |
| COCC[C+](C)COC | 15.0 ± 0.4 |
| COC[CH+]CCCOC | 34.8 ± 0.4 |

| isomer | energy |
|---|---|
| C[C@@]1(PF)CN(CO)C[C@H]1S | 0.0 |
| CN(CO)C[C@@]1(C)[C@H](S)P1F | 11.5 ± 0.8 |
| CN(CO)CC(C)(C=S)PF | 14.4 ± 0.8 |